Loss of acetone, calculated reaction energy (electronic energies, gas phase; products apart; closed-shell steps only; machine-learned potential, ±0.04 eV)

(reaction energy; eV)
- C=C=C(SC)C(C)(C)O → CC#CSC.CC(C)=O: 0.46
- CO[Si@H](C)C[C@H](SC)C(C)=O → CC(C)=O.CO[SiH](C)CC=S: 0.83
- CC(=O)CC(N)C(=O)NCCCl → CC(C)=O.N=CC(=O)NCCCl: 0.96
- CC(=O)CC(N)C(=O)NCC(=O)O → CC(C)=O.N=CC(=O)NCC(=O)O: 1.08
- CC(=O)CCNC(=O)C(N)CC(=O)O → C=NC(=O)C(N)CC(=O)O.CC(C)=O: 1.70